Computed reactions and their energies (gas phase, electronic energies; reactants and products apart; closed-shell steps only; machine-learned potential, ±0.7 kcal/mol)

reactant: O[C:2](CC(C[NH2:1])c1ccco1)=[O:3]
product: O[C:2]1([OH:3])CC(c2ccco2)C[NH:1]1
bonds: broken N1-H4; formed N1-C2, O3-H4
reaction energy: 8 kcal/mol

reactant: NCC(c1ccco1)[CH2:1]C(O)=[O:2]
product: NCC(c1ccco1)[CH:1]=C(O)[OH:2]
bonds: broken C1-H3; formed O2-H3
reaction energy: 25 kcal/mol

reactant: NCC(CC(=O)O)c1c[cH:1][cH:2][o:3]1
product: NCC(CC(=O)O)C(C=[C:1]=[CH2:2])=[O:3]
bonds: broken C1-H4, C2-O3; formed C2-H4
reaction energy: 28 kcal/mol

reactant: O=C(O)C[CH:1](c1ccco1)[CH2:2][NH2:3]
product: O=C(O)C[CH2:1]c1ccco1.[CH2:2]=[NH:3]
bonds: broken C1-C2, N3-H4; formed C1-H4
reaction energy: 23 kcal/mol

reactant: OC1=CC(=[CH2:1])[BH:2]1.S=C1CS[NH:3][O:4]1
product: [OH+]=C1C=C2[CH2:1][NH:3]SCC(=S)[O:4][BH-:2]12
bonds: broken N3-O4; formed C1-N3, B2-O4
reaction energy: -72 kcal/mol

reactant: C[CH:2](C)C=[CH2:1].C[P:4](C)(C)=[CH2:3]
product: C[C:2](C)=C[CH2:1][P:4](C)(C)(C)[CH3:3]
bonds: broken C2-H5; formed C1-P4, H5-C3
reaction energy: 0 kcal/mol

reactant: C[CH:1](c1occ[cH:4]1)[CH2:2][NH2:3]
product: C/[CH:1]=C1/OC=C[CH2:4]1.[CH2:2]=[NH:3]
bonds: broken C1-C2, N3-H5; formed C4-H5
reaction energy: 39 kcal/mol

reactant: CC(C[NH2:1])[c:2]1cc[cH:3]o1
product: C[C@@H]1C[NH:1][C@@:2]12C=C[CH2:3]O2
bonds: broken N1-H4; formed N1-C2, C3-H4
reaction energy: 22 kcal/mol

reactant: CC([CH2:1]N)[c:2]1cc[cH:3]o1
product: C[C@@H]1[C@@H:1](N)[C@:2]12C=C[CH2:3]O2
bonds: broken C1-H4; formed C1-C2, C3-H4
reaction energy: 30 kcal/mol

reactant: C[CH:1](CN)[c:2]1ccc[o:3]1
product: C[C:1](CN)=[C:2]=C/C=C\[OH:3]
bonds: broken C1-H4, C2-O3; formed O3-H4
reaction energy: 35 kcal/mol

reactant: CC(CN)[c:1]1[cH:2]cc[o:3]1
product: CC(CN)[CH:1]=[C:2]=CC=[O:3]
bonds: broken C1-O3, C2-H4; formed C1-H4
reaction energy: 29 kcal/mol